Loss of water, calculated barrier (gas phase, no zero-point energy; closed-shell steps only; from a machine-learned potential)

(barrier; kJ/mol)
[NH3+]CCO>>C=C[NH3+].O  287 ± 1
CC[C@H]1N[C@H](F)[C@@]1(N)O>>CCC1NC(F)=C1N.O  300 ± 3
C=CC[C@H](Br)[C@@H](O)/C=C/C>>C=CCC(Br)C=C=CC.O  350 ± 3
CO[C@](F)(Br)[C@H](Br)C(O)O>>CO[C@](F)(Br)[C@H](Br)C=O.O  209 ± 3
CC[Si@H](C)[C@](C)(O)C#N>>CC/[Si](C)=C(\C)C#N.O  313 ± 3
CN1[C@H](Cl)[C@@]1(C)O>>C=C1C(Cl)N1C.O  325 ± 2
NCOCC1=CC1O>>NCOC=C1C=C1.O  269 ± 2
COC(C)CCCO>>C=CCC(C)OC.O  312 ± 1
C=CC[C@H](Br)[C@@H](O)/C=C/C>>C=C/C=C\C(Br)CC=C.O  365 ± 3
CC(C)C(O)(Br)CF>>CC(C)/C(Br)=C/F.O  346 ± 2
O=C(O)CC(=O)B(O)O>>O.O=C1CC(=O)B(O)O1  221 ± 3
CCC(C)(O)C#CF>>C=C(C#CF)CC.O  290 ± 2
CC[C@H]1N[C@H](F)[C@@]1(N)O>>CC[C@H]1N[C@H](F)C1=N.O  268 ± 3
C[C@H](O)[C@]1(O)N[C@@]1(C)O>>C[C@H](O)C1=N[C@@]1(C)O.O  281 ± 3
COCC(=O)CC(=O)O>>COCC(=O)C=C=O.O  308 ± 2